Computed barriers and reaction energies (gas phase, no zero-point energy; reactants and products apart)

reactant: NC[CH:1]([OH:2])[O:3]CCl
product: ClC[OH:3].NC[CH:1]=[O:2]
bonds: broken C1–O3, O2–H4; formed O3–H4
barrier: 49.8 ± 0.5 kcal/mol
reaction energy: +14.4 ± 0.5 kcal/mol

reactant: O[CH:2](C[NH2:1])OCCl
product: O[C-:2](C[NH3+:1])OCCl
bonds: broken C2–H3; formed N1–H3
barrier: 72.1 ± 0.5 kcal/mol
reaction energy: +70.3 ± 0.5 kcal/mol

reactant: N[CH2:1][CH:2](OCCl)[OH:3]
product: N/[CH:1]=[CH:2]\OCCl.[OH2:3]
bonds: broken C1–H4, C2–O3; formed O3–H4
barrier: 77.6 ± 0.5 kcal/mol
reaction energy: +16.9 ± 0.5 kcal/mol

reactant: ClCO[CH:3]([CH2:2][NH2:1])[OH:4]
product: ClCO[CH:3]([NH2:1])[CH2:2][OH:4]
bonds: broken N1–C2, C3–O4; formed N1–C3, C2–O4
barrier: 98.6 ± 0.5 kcal/mol
reaction energy: +1.9 ± 0.5 kcal/mol

reactant: COC1=[C:1](C)C(C)[CH2:2][O:3]1
product: COC([C@@:1]1(C)[C@@H](C)[CH2:2]1)=[O:3]
bonds: broken C2–O3; formed C1–C2
barrier: 47.1 ± 2.0 kcal/mol
reaction energy: -14.6 ± 0.4 kcal/mol

reactant: CC1COC([O:2][CH3:1])=[C:3]1C
product: CC1COC(=[O:2])[C:3]1(C)[CH3:1]
bonds: broken C1–O2; formed C1–C3
barrier: 71.0 ± 2.0 kcal/mol
reaction energy: -37.7 ± 0.4 kcal/mol

reactant: C#C[C:4](N)=[C:5]=C.CN1[S+:1]2[O:2][C:3]12[O-]
product: C#C[C:4]1(N)[S:1](=[O:2])N(C)[C:3](=O)[C:5]1=C
bonds: broken S1–C3, O2–C3; formed S1–C4, C3–C5
barrier: 17.6 ± 0.9 kcal/mol
reaction energy: -61.8 ± 0.9 kcal/mol

reactant: C#C[C:4](N)=C=[CH2:5].CN1[S+:1]2O[C:2]12[O-:3]
product: C#C[C:4](N)(C#[CH:5])[C:2]1([OH:3])O[S:1]N1C
bonds: broken S1–C2, C5–H6; formed C2–C4, O3–H6
barrier: 55.0 ± 1.0 kcal/mol
reaction energy: +11.3 ± 0.9 kcal/mol